Calculated relative energies of isomers, kcal/mol (gas phase, no zero-point energy; best shapes found; ±0.5 kcal/mol)

C/C=C(\CF)[SiH2]C  0.0
C[SiH2]/C(C)=C/CF  1.4
C=CC(C)(F)[SiH2]C  1.9
CC1(CCF)C[SiH2]1  19.5